Isomers by computed energy, kcal/mol (electronic energies, gas phase; best shapes found)

CC(C)CC1=NCCC1=O  0.0
CC/N=C1/CC(C)CC1=O  7.9 ± 0.7
C/C=N\C(=C=O)CC(C)C  29.8 ± 0.7

---

COB(C=O)CCl  0.0
OC1COB1CCl  6.1 ± 0.5
O/C=C/OBCCl  10.1 ± 0.5
O=CC(O)BCCl  31.9 ± 0.5

---

C[C@@H]1CS[C@H]1C(=O)Cl  0.0
CC(C=S)/C=C(\O)Cl  18.5 ± 0.6
C=CCS/C=C(/O)Cl  25.6 ± 0.6

---

CC(=N)C(C)/N=C/ON  0.0
C=C(N)C/C=N/CON  12.9 ± 0.7
C[C@@]1(N)C[C@H]1/N=C/ON  14.2 ± 0.6

---

C/C=C(/OC)C(=S)Br  0.0
C=C/C(OC)=C(\S)Br  3.0 ± 0.6
COC1=CCC1(S)Br  5.0 ± 0.6
COC1=C(Br)CC1S  5.7 ± 0.6
CO[C@@]12CC[C@]1(Br)S2  6.2 ± 0.6

---

CC[C@H]1C(N(C)C)=NO[C@@H]1C  0.0
CN(C)C(N=O)C1CCCC1  24.1 ± 0.8
C=C[C@@H](CC)[C@H](N=O)N(C)C  39.7 ± 0.8

---

C=C=C=C(C=C)CC(C)=O  0.0
C=CC#CC(=C)OC(=C)C  11.8 ± 0.4
C=C(C)OC1=CC1=C=CC  51.6 ± 0.4

---

O=CCC1=CC(S)CN1  0.0
CN/C(=C\C=S)CC=O  3.3 ± 0.7
O/C=C/C1=CC(S)CN1  5.3 ± 0.6
O=CC[C@@]12C[C@@H](CN1)S2  10.3 ± 0.6
O[C@@H]1CC2=NC[C@@H](S)[C@@H]21  22.3 ± 0.6
O[C@@H]1C[C@]12C=C(S)CN2  22.5 ± 0.6
[CH2-]/[NH+]=C(/C=C/S)CC=O  40.6 ± 0.6

---

O=C(Cl)CC(=C=P)SN=S  0.0
OC/C(Cl)=P/C#CSN=S  23.9 ± 2.1
S=NSC#CPC1(Cl)CO1  39.3 ± 2.1

---

CC1(Cl)ONP=C1C=O  0.0
CC1(Cl)ONPC1=C=O  4.3 ± 0.6
CC(Cl)(C=C=O)ON=P  27.7 ± 0.7